Computed reactant, transition state and product (gas phase, electronic energies; ±0.6 kcal/mol)

CCC(C)([SiH3])CC=O → CCC1(C)CCO[SiH2]1

Start (Å)
C 1.86 -0.20 -1.42
C 0.68 -0.84 -0.70
C -0.30 0.15 -0.04
C -0.98 1.02 -1.10
Si 0.61 1.30 1.18
C -1.40 -0.65 0.66
C -1.00 -1.40 1.89
O 0.04 -1.22 2.48
H 1.54 0.46 -2.23
H 2.48 0.38 -0.74
H 2.50 -0.97 -1.86
H 1.06 -1.52 0.06
H 0.11 -1.44 -1.42
H -1.69 1.72 -0.65
H -0.26 1.62 -1.67
H -1.53 0.40 -1.81
H 1.86 0.74 1.72
H -0.31 1.69 2.27
H 0.96 2.54 0.44
H -2.22 0.01 0.97
H -1.86 -1.36 -0.04
H -1.73 -2.14 2.26

Saddle point (Å), 46 kcal/mol above the start
C 1.90 -0.39 -1.47
C 0.62 -0.96 -0.88
C -0.28 0.07 -0.20
C -0.85 1.07 -1.20
Si 0.52 0.93 1.30
C -1.40 -0.61 0.62
C -0.88 -0.59 2.05
O 0.36 -0.95 2.16
H 1.70 0.36 -2.24
H 2.51 0.09 -0.70
H 2.51 -1.17 -1.93
H 0.88 -1.73 -0.15
H 0.04 -1.45 -1.67
H -1.50 1.80 -0.71
H -0.06 1.63 -1.71
H -1.44 0.55 -1.96
H 1.85 0.89 1.93
H -0.85 0.85 2.21
H 0.30 2.40 1.07
H -2.35 -0.06 0.54
H -1.57 -1.65 0.33
H -1.57 -0.76 2.88

Product (Å), -35 kcal/mol from the start
C 1.68 -0.02 -1.91
C 0.62 -0.81 -1.16
C -0.11 -0.01 -0.08
C -0.89 1.16 -0.68
Si 0.97 0.57 1.36
C -1.07 -0.92 0.73
C -1.34 -0.27 2.08
O -0.11 0.27 2.58
H 1.26 0.83 -2.43
H 2.45 0.34 -1.22
H 2.18 -0.65 -2.65
H 1.08 -1.69 -0.70
H -0.12 -1.19 -1.87
H -1.47 1.69 0.08
H -0.24 1.88 -1.16
H -1.60 0.79 -1.42
H 2.20 -0.24 1.54
H -2.07 0.54 1.99
H 1.34 1.99 1.31
H -2.00 -1.09 0.18
H -0.60 -1.89 0.89
H -1.71 -0.99 2.81

Bond lengths, start to saddle to product (Å; atoms in order): Si5–H18 1.48, 1.64, 3.10; Si5–O8 2.89, 2.07, 1.65; C7–H18 3.20, 1.46, 1.09


N=CSC(N)C(Br)=C=C=O → N=CC(Br)=C=C=O.NC=S

Start (Å)
N 2.82 -0.27 0.26
C 2.42 0.94 0.35
S 0.75 1.40 0.36
C -0.01 -0.30 0.25
N 0.17 -0.98 -0.99
C -1.46 -0.09 0.56
Br -1.82 0.13 2.41
C -2.40 -0.03 -0.37
C -3.69 0.11 -0.51
O -4.80 0.22 -0.82
H 3.84 -0.31 0.29
H 3.08 1.80 0.43
H 0.48 -0.86 1.04
H -0.28 -0.49 -1.75
H 1.15 -1.10 -1.18

Saddle point (Å), 21 kcal/mol above the start
N 2.60 -0.09 -0.31
C 2.30 1.09 0.19
S 0.87 1.49 1.00
C -0.14 -0.73 0.54
N 0.37 -1.16 -0.59
C -1.53 -0.25 0.62
Br -2.10 0.09 2.40
C -2.30 -0.11 -0.44
C -3.52 0.27 -0.73
O -4.55 0.56 -1.17
H 3.49 -0.12 -0.78
H 3.03 1.89 0.08
H 0.35 -1.01 1.46
H -0.19 -0.91 -1.39
H 1.57 -0.87 -0.55

Product (Å), 2 kcal/mol from the start
N 2.96 -0.06 -0.20
C 3.33 0.68 0.84
S 2.33 1.53 1.83
C -0.63 -0.05 0.26
N 0.03 -0.25 -0.80
C -2.12 -0.14 0.31
Br -2.83 0.14 2.05
C -2.86 -0.39 -0.76
C -4.12 -0.49 -1.08
O -5.18 -0.59 -1.54
H 3.65 -0.54 -0.73
H 4.40 0.68 1.01
H -0.10 0.21 1.17
H -0.60 -0.46 -1.58
H 1.98 -0.12 -0.48

Bond lengths, start to saddle to product (Å; atoms in order): S3–C4 1.87, 2.48, 3.71; N5–H15 1.01, 1.24, 1.98; N1–H15 2.35, 1.31, 1.02


C=C[C@]12C[C@H]1[C@H]2F → C/C=C1\C=CC1F

Start (Å)
C -1.86 1.20 0.41
C -0.57 1.21 0.08
C 0.17 0.02 -0.30
C -0.07 -1.41 0.07
C 1.24 -0.78 0.46
C 1.55 -0.11 -0.80
F 1.81 -0.86 -1.93
H -2.44 0.29 0.38
H -2.37 2.10 0.72
H -0.02 2.14 0.09
H -0.78 -1.57 0.88
H -0.07 -2.16 -0.70
H 1.62 -0.59 1.45
H 2.19 0.76 -0.79

Saddle point (Å), 63 kcal/mol above the start
C -1.57 0.69 -0.92
C -0.30 1.25 -0.56
C 0.60 0.25 -0.35
C -0.06 -1.11 -0.17
C 0.66 -1.06 1.06
C 1.64 0.00 0.68
F 2.86 -0.49 0.21
H -2.48 1.24 -0.70
H -1.64 0.09 -1.82
H -0.16 2.27 -0.24
H -1.30 -0.60 -0.14
H -0.19 -1.93 -0.87
H 0.40 -1.43 2.04
H 1.89 0.80 1.39

Product (Å), -14 kcal/mol from the start
C -1.51 0.87 -1.45
C -0.26 1.01 -0.65
C 0.24 0.06 0.14
C -0.11 -1.31 0.55
C 1.03 -1.48 1.25
C 1.49 -0.06 1.01
F 2.70 0.09 0.35
H -2.24 1.64 -1.18
H -1.31 0.97 -2.51
H 0.29 1.93 -0.74
H -1.98 -0.11 -1.28
H -0.97 -1.94 0.39
H 1.45 -2.29 1.83
H 1.52 0.59 1.88

Bond lengths, start to saddle to product (Å; atoms in order): C3–C5 1.54, 1.92, 2.06; C4–H11 1.08, 1.34, 2.89; C1–H11 3.01, 1.54, 1.09